Easiest reactions found, calculated (gas phase, electronic energies; products apart; closed-shell steps only; from a machine-learned potential)

Start: NCC(=O)C(=O)CC(F)F

| product | barrier (kcal/mol) | reaction energy (kcal/mol) |
|---|---|---|
| O=C1CNC1(O)CC(F)F | 49.0 ± 0.8 | +11.2 ± 0.7 |
| C=N.O=C=C(O)CC(F)F | 57.4 ± 0.7 | +46.5 ± 0.7 |
| NCC(=O)/C(O)=C/C(F)F | 73.7 ± 0.7 | +2.4 ± 0.7 |
| CC(F)F.O=C1CNC1=O | 82.3 ± 0.7 | +13.0 ± 0.7 |


Start: C=CCCC(=O)C(C)=O

| product | barrier (kcal/mol) | reaction energy (kcal/mol) |
|---|---|---|
| C=CCOC(=C)C(C)=O | 45.9 ± 0.4 | +16.9 ± 0.4 |
| CC1(O)CC=CCC1=O | 47.6 ± 0.4 | -14.8 ± 0.4 |
| C=C1OCCCCC1=O | 55.6 ± 0.4 | +0.8 ± 0.4 |
| CC(=O)C1(O)CC=CC1 | 58.2 ± 0.4 | -10.1 ± 0.4 |
| CC(=O)C1=CCC(C)O1 | 65.2 ± 0.4 | -5.8 ± 0.4 |
| C=C(O)C(C)=O.C=C=C | 71.1 ± 0.4 | +37.5 ± 0.4 |


Start: CC(=O)CC(=O)C(=O)CNC(C)=O

| product | barrier (kcal/mol) | reaction energy (kcal/mol) |
|---|---|---|
| CC(=O)NCC1(O)OC(C)=CC1=O | 44.0 ± 0.9 | -5.7 ± 0.9 |
| CC(=O)CC(=O)C1(O)CN=C(C)O1 | 49.7 ± 0.9 | +4.2 ± 0.9 |
| C=C(O)C(=O)CNC(C)=O.C=C=O | 60.2 ± 0.9 | +30.4 ± 0.9 |
| C.CC(=O)CC(=O)C(=O)CN=C=O | 87.2 ± 0.9 | +16.4 ± 0.9 |


Start: CC(=O)C(=O)CS

| product | barrier (kcal/mol) | reaction energy (kcal/mol) |
|---|---|---|
| CC1(O)SCC1=O | 34.0 ± 0.5 | +3.6 ± 0.5 |
| CC(=O)C1(O)CS1 | 41.4 ± 0.5 | +3.5 ± 0.5 |
| CC=O.O=C1CS1 | 63.7 ± 0.5 | +28.9 ± 0.5 |
| C=S.CC(=O)C=O | 70.0 ± 0.5 | +33.1 ± 0.5 |
| C=C(O)C(=O)CS | 71.3 ± 0.5 | +5.1 ± 0.5 |
| CC(=O)/C(O)=C/S | 72.0 ± 0.5 | -0.3 ± 0.5 |


Start: CCCC(=O)C(=O)CC(C)(C)C

| product | barrier (kcal/mol) | reaction energy (kcal/mol) |
|---|---|---|
| C=C.C=C(O)C(=O)CC(C)(C)C | 59.6 ± 0.6 | +30.0 ± 0.5 |
| CCCC(=O)/C(O)=C/C(C)(C)C | 74.2 ± 0.5 | +2.1 ± 0.5 |
| CC/C=C(\O)C(=O)CC(C)(C)C | 75.5 ± 0.5 | +2.0 ± 0.5 |


Start: C=CCC(=O)C(=O)C[Si](C)(C)C

| product | barrier (kcal/mol) | reaction energy (kcal/mol) |
|---|---|---|
| C=CC(C=O)C(=O)C[Si](C)(C)C | 62.6 ± 0.9 | +4.8 ± 0.8 |
| C=CCC(=O)/C(O)=C/[Si](C)(C)C | 67.0 ± 0.8 | +4.1 ± 0.8 |
| C/C=C\C(=O)C(=O)C[Si](C)(C)C | 82.6 ± 0.8 | -2.7 ± 0.8 |


Start: O=C(Cc1ccncc1)C(=O)CC1CC1

| product | barrier (kcal/mol) | reaction energy (kcal/mol) |
|---|---|---|
| C/C=C/CC(=O)C(=O)Cc1ccncc1 | 71.7 ± 2.3 | -8.2 ± 1.1 |
| C=CCCC(=O)C(=O)Cc1ccncc1 | 72.3 ± 2.3 | -6.6 ± 1.1 |
| C=C(C)CC(=O)C(=O)Cc1ccncc1 | 73.3 ± 2.3 | -10.0 ± 1.1 |


Start: C#CCCC(=O)C(=O)CN

| product | barrier (kcal/mol) | reaction energy (kcal/mol) |
|---|---|---|
| NCC1(O)C=C=CCC1=O | 55.3 ± 0.7 | +12.9 ± 0.7 |
| NCC1OC=C=CCC1=O | 59.4 ± 0.7 | +14.7 ± 0.7 |
| NCC(=O)C1CC=C=CO1 | 71.7 ± 0.7 | +26.6 ± 0.7 |
| C#CC/C=C(\O)C(=O)CN | 76.6 ± 0.7 | +5.0 ± 0.7 |
| C#CCC.O=C1CNC1=O | 85.9 ± 0.7 | +16.2 ± 0.7 |
| NCC(=O)C1=CCC=CO1 | 87.4 ± 0.7 | -21.6 ± 0.7 |


Start: O=C(CB(O)O)C(=O)CC1CCC1

| product | barrier (kcal/mol) | reaction energy (kcal/mol) |
|---|---|---|
| CC1CCC1.O=C1CB(O)OC1=O | 84.0 ± 0.9 | +13.4 ± 0.9 |


Start: O=C(C[SiH3])C(=O)CBr

| product | barrier (kcal/mol) | reaction energy (kcal/mol) |
|---|---|---|
| C=C(O[SiH3])C(=O)CBr | 34.2 ± 0.6 | -12.8 ± 0.6 |
| C=C1OC1(CBr)O[SiH3] | 39.9 ± 0.6 | +15.7 ± 0.6 |
| OC1(CBr)O/C1=C/[SiH3] | 53.9 ± 0.6 | +32.3 ± 0.6 |
| O=C(CBr)C1(O)C[SiH2]1 | 56.6 ± 0.6 | +20.0 ± 0.6 |
| O=C(C[SiH2-])C(=[OH+])CBr | 57.0 ± 2.1 | +52.0 ± 2.1 |
| OC1(C[SiH3])O/C1=C/Br | 57.4 ± 0.6 | +38.1 ± 0.6 |
| O=C(CBr)/C(O)=C/[SiH3] | 64.1 ± 0.6 | +3.5 ± 0.6 |
| C=[SiH2].O=CC(=O)CBr | 65.5 ± 0.6 | +52.2 ± 0.6 |
| O=C(C[SiH3])/C(O)=C\Br | 71.6 ± 0.6 | +6.6 ± 0.6 |
| O=C(C[SiH3])/C(O)=C/Br | 76.0 ± 0.6 | +3.5 ± 0.6 |


Start: CC(=O)NCC(=O)C(=O)COC(C)=O

| product | barrier (kcal/mol) | reaction energy (kcal/mol) |
|---|---|---|
| CC(=O)OCC1(O)OC(C)=NCC1=O | 46.8 ± 1.0 | +8.6 ± 1.0 |
| CC(=O)NCC(=O)/C(O)=C\OC(C)=O | 76.2 ± 1.0 | +5.2 ± 1.0 |
| CC(=O)OCC=O.CC1=NCC(=O)O1 | 80.2 ± 1.0 | +15.1 ± 1.0 |
| C=C=O.CC(=O)OCC(=O)C(=O)CN | 81.1 ± 1.0 | +44.1 ± 1.0 |
| C.CC(=O)OCC(=O)C(=O)CN=C=O | 89.3 ± 1.0 | +21.6 ± 1.0 |


Start: O=C(CO)C(=O)CS

| product | barrier (kcal/mol) | reaction energy (kcal/mol) |
|---|---|---|
| O=C1CSC1(O)CO | 36.8 ± 0.6 | +2.0 ± 0.6 |
| O=C(CO)C1(O)CS1 | 41.8 ± 0.6 | +3.8 ± 0.6 |
| C=O.O=C=C(O)CS | 55.7 ± 0.6 | +43.4 ± 0.6 |
| O=C1CS1.O=CCO | 63.5 ± 0.6 | +27.7 ± 0.6 |
| O=C(CO)/C(O)=C/S | 72.2 ± 0.6 | -2.4 ± 0.6 |
| C=S.O=CC(=O)CO | 73.5 ± 0.6 | +33.3 ± 0.6 |